Loss of methane, calculated (electronic energies, gas phase; products apart; closed-shell steps only)

(reaction energy, barrier; eV)
CC(=N)C/C(C)=C/[SiH2]O | C.C/C(=C\[SiH2]O)CC#N | +0.18 ± 0.03 | 4.33 ± 0.03
CC(/C=C(/N)O)CF | C.NC(=O)/C=C/CF | -0.02 ± 0.02 | 2.72 ± 0.03
COC(C)(O)CC(C)=N | C.COC(=O)CC(C)=N | 0.00 ± 0.03 | 3.97 ± 0.03
CSN(C)C(C)NN | C.CSN(C)/C=N/N | +0.32 ± 0.02 | 3.79 ± 0.09
CNP(C)C | C.C/N=P/C | +1.15 ± 0.02 | 3.76 ± 0.02
CC(=C=N)C(C)CNO | C.C/C(C#N)=C/CNO | -0.35 ± 0.03 | 3.74 ± 0.03